Loss of formic acid: 6 computed examples (gas phase, electronic energies; products apart; closed-shell steps only; machine-learned potential, ±1.8 kJ/mol)

(barrier, reaction energy; kJ/mol)
- C[C@]12OCO[C@H]1C[C@@H]2C(O)O → C[C@@]12CC[C@@H]1OCO2.O=CO: 347, 8
- CC[C@](O)(OC=O)[C@@H]1C[C@@H]1C → CCC(=O)[C@@H]1C[C@@H]1C.O=CO: 66, 19
- CCC(=C=O)OC=O → CC=C=C=O.O=CO: 255, 65
- CC[C@](O)(OC=O)[C@@H]1C[C@@H]1C → C/C=C(/O)[C@@H]1C[C@@H]1C.O=CO: 180, 83
- CC[C@](O)(OC=O)[C@@H]1C[C@@H]1C → CC/C(O)=C1\CC1C.O=CO: 185, 115
- C=NC(ON)OCO → C/N=C/ON.O=CO: 158, -60